Isomers by computed energy, kcal/mol (electronic energies, gas phase; best shapes found; ±0.6 kcal/mol)

| isomer | energy |
|---|---|
| C=CS(=O)(=O)CCC(=O)OC | 0 |
| C=CS(=O)(=O)C/C=C(\O)OC | 22 |
| C=C=S1(=O)CCC(O)(OC)O1 | 62 |

| isomer | energy |
|---|---|
| CCC(C=O)C(=S)NN | 0 |
| CCC/C(=N/N)SC=O | 4 |
| CC/C=C(\S)NNC=O | 7 |
| CC/C=C1/NNC(O)S1 | 10 |
| CC/C=C(/NN)SC=O | 15 |
| CC/C=C1\SC(O)N1N | 19 |
| C/C=C\[C@]1(NN)S[C@@H]1O | 25 |